[1,2] hydrogen shift: 10 computed examples (electronic energies, gas phase; closed-shell steps only)

(barrier, reaction energy; eV)
COC(Cl)C(=C=O)CSS → COC(Cl)C(=C=O)C[SH]=S: 1.93 ± 0.03, +0.87 ± 0.03
CC1N=CN=CC1=O → CC1=C([O-])C=[N+]=CN1: 1.98 ± 0.02, -0.42 ± 0.02
C=C(OC)C(O)C=S → C=C(OC)C(=[OH+])C[S-]: 1.70 ± 0.02, +1.45 ± 0.09
O=C1C=NOCC1(O)F → [O-]C1=C=[NH+]OCC1(O)F: 3.50 ± 0.03, +1.56 ± 0.03
CCC1=C(C)NN1 → CCC1N=[NH+][C-]1C: 1.97 ± 0.02, +0.84 ± 0.02
CS/C(CCl)=C(\C#CN)CCl → C/[S+]=C(\CCl)C(=C=C[NH-])CCl: 3.14 ± 0.03, +1.76 ± 0.03
SC1=C(Br)OC1 → SC1[CH-][O+]=C1Br: 2.86 ± 0.02, +1.95 ± 0.09
COC(N)C(=O)F → COC(=[NH2+])C([O-])F: 2.19 ± 0.02, +1.13 ± 0.02
CCC(C)(N=N)N1C=CO1 → CCC(C)(N=N)N1[C]CO1: 2.55 ± 0.03, +1.02 ± 0.03
CCOC1=CCSC1=O → CCOC1=C([O-])[S+]=CC1: 2.53 ± 0.03, +2.02 ± 0.09